Isomers by computed energy, kJ/mol (electronic energies, gas phase; best shapes found)

| isomer | energy |
|---|---|
| CC(=C=CC=O)C=C=O | 0 |
| C#CC(C)(C=O)C=C=O | 42 ± 2 |
| CC1=CC1(C=O)C=C=O | 70 ± 2 |
| CC1=C=COC1C=C=O | 174 ± 2 |
| C#COC=C=C(C)C=O | 194 ± 2 |

---

| isomer | energy |
|---|---|
| C[Si]1(N)COCC1=O | 0 |
| C[Si]1(N)COC=C1O | 3 ± 2 |
| CC/[Si](N)=C(/O)C=O | 61 ± 2 |
| CO/C=C(/O)[Si](C)=N | 155 ± 2 |
| C=[Si](N)/C(O)=C\OC | 192 ± 2 |
| C[Si](=N)CO/C=C/O | 193 ± 2 |
| C[Si-]([NH3+])COC=C=O | 288 ± 2 |

---

| isomer | energy |
|---|---|
| C=C1OC2[OH+][BH-]2C1(N)CC | 0 |
| CCC(N)([BH-]1C=[O+]1)C(C)=O | 4 ± 3 |
| CCC(N)(BC=O)C(C)=O | 5 ± 3 |

---

| isomer | energy |
|---|---|
| CN(O)CC=N | 0 |
| CN1CC(N)O1 | 24 ± 2 |
| CN([O-])CC=[NH2+] | 152 ± 9 |

---

| isomer | energy |
|---|---|
| CSCC1(Br)CSCO1 | 0 |
| CS/C=C(\Br)CSCO | 45 ± 3 |
| CSC/C(Br)=C\SCO | 63 ± 3 |

---

| isomer | energy |
|---|---|
| N=C1CN(N)CC(S)S1 | 0 |
| NC(=S)CN(N)/C=C/S | 11 ± 3 |
| NC1=CN(N)CC(S)S1 | 16 ± 3 |
| NC(=S)CN(N)CC=S | 20 ± 3 |
| N#CCN(N)CC(S)S | 34 ± 3 |
| N=C(S)CN(N)CC=S | 72 ± 3 |
| N=C1CN([NH3+])[CH-]C(S)S1 | 312 ± 3 |

---

| isomer | energy |
|---|---|
| N=C1OCSCC1CS | 0 |
| N=CC(CS)CSC=O | 21 ± 3 |
| N=C1SCC1CSCO | 47 ± 3 |
| C=C(CS)C(=N)OCS | 56 ± 3 |
| N#COCSCCCS | 89 ± 3 |

---

| isomer | energy |
|---|---|
| N[C@H]1NO[C@H](N)[C@]1(Cl)OC=O | 0 |
| N[C@H]1ON2[C@@H](O)O[C@]1(Cl)[C@H]2N | 15 ± 3 |
| N=C[C@](Cl)(OC=O)[C@@H](N)NO | 51 ± 3 |

---

| isomer | energy |
|---|---|
| OC1=NCC(Cl)CC1 | 0 |
| C=NC(=O)CCCCl | 76 ± 2 |
| C=NC(=O)C(Cl)CC | 85 ± 2 |
| C=N[C@]1(O)CC[C@H]1Cl | 145 ± 2 |

---

| isomer | energy |
|---|---|
| C=C(C(=O)CC)C(F)(S)CF | 0 |
| C=C[C@](O)(CC)[C@H](F)C(F)=S | 36 ± 3 |
| C=C1[C@](F)(S)[C@@H](F)[C@@]1(O)CC | 68 ± 3 |